Computed activation energies (gas phase, electronic energies; closed-shell steps only; ±0.6 kcal/mol)

C=C[N:1](C(C)=[CH2:4])[CH2:2][CH2:3]C>>C=C[N:1]=C(C)[CH3:4].C[CH:3]=[CH2:2]
broken N1–C2, C3–H5; formed C4–H5
barrier 62.3 kcal/mol

C=C(C)[N:2](C=[CH2:1])[CH2:3][CH2:4]C>>C=C(C)/[N:2]=C\[CH3:1].C[CH:4]=[CH2:3]
broken N2–C3, C4–H5; formed C1–H5
barrier 68.3 kcal/mol

CCC[N:2](C=[CH2:1])[C:3](C)=[CH2:4]>>CCC/[N:2]=C/[CH3:1].C[C:3]#[CH:4]
broken N2–C3, C4–H5; formed C1–H5
barrier 73.8 kcal/mol

CCCN(C=[CH2:1])[C:2](C)=[CH2:3]>>CCCN1C=[CH:1][CH2:3][CH:2]1C
broken C1–H4; formed C1–C3, C2–H4
barrier 113.6 kcal/mol

O=[N+](/C=[CH:1]/C1CC1)[O-:2]>>[O-][N+]1=C[CH:1](C2CC2)[O:2]1
formed C1–O2
barrier 45.3 kcal/mol

O=[N+:3](/[CH:2]=[CH:1]/C1CC1)[O-:4]>>C1CC1[C:1]#[CH:2].O=[N:3][OH:4]
broken C1–H5, C2–N3; formed O4–H5
barrier 63.2 kcal/mol

[O-][N+:2](/[CH:1]=C/C1CC1)=[O:3]>>O=[N:2][O:3]/[CH:1]=C/C1CC1
broken C1–N2; formed C1–O3
barrier 64.0 kcal/mol

O=[N+](/[CH:1]=C/C1CC1)[O-:2]>>[O-][N+](=[C:1]=CC1CC1)[OH:2]
broken C1–H3; formed O2–H3
barrier 64.0 kcal/mol

O=[N+](/C=[CH:4]/[CH:3]1[CH2:1][CH2:2]1)[O-:5]>>[O-][N+]1=C[CH:4]([CH:3]=[CH2:2])[CH2:1][O:5]1
broken C1–C2, C1–C3; formed C1–C4, C1–O5
barrier 77.8 kcal/mol

O=[N+](/C=C/[CH:1]1CC1)[O-:2]>>[O-]/[N+](=C/C=[C:1]1CC1)[OH:2]
broken C1–H3; formed O2–H3
barrier 83.7 kcal/mol